Loss of methanol, calculated (gas phase, no zero-point energy; closed-shell steps only)

barrier in kcal/mol
CCC(F)(OC)PSC>>C/C=C(/F)PSC.CO  76.2 ± 0.6
COSC>>C=S.CO  55.1 ± 0.3
C=C=CON(O)C(C)OC>>C=C=CON(O)C=C.CO  77.1 ± 0.7
COC(C)N(C)C(=N)O>>C=CN(C)C(=N)O.CO  66.3 ± 0.6
C#CC(N)(Cl)OC>>C#CC(=N)Cl.CO  59.1 ± 0.5
COC1(C)[BH2-][NH2+]1>>CC1=[NH+][BH2-]1.CO  45.0 ± 0.5
COC(S)(C=O)C(C)=O>>CC(=O)C(=S)C=O.CO  38.1 ± 0.6
CO[C@@]1(C)O[C@H]1N>>CC(=O)C=N.CO  25.6 ± 0.5
C/C=C/P(O)C(N)OC>>C/C=C/P(O)C=N.CO  56.7 ± 0.6
CO[C@@H](CSC)[C@@H](C)F>>CO.CSC/C=C(/C)F  76.2 ± 0.6
CCC(C)(C)C(C)OC>>C=CC(C)(C)CC.CO  67.6 ± 0.4
C=N/C(=C\N)CCOC>>C=C/C(=C/N)N=C.CO  74.9 ± 0.6